Loss of methanethiol, calculated (gas phase, no zero-point energy; products apart; closed-shell steps only)

(barrier, reaction energy; kcal/mol)
COc1ccc(CCSC)cc1 → C=Cc1ccc(OC)cc1.CS: 73.9 ± 0.9, 21.0 ± 0.8
CSC1C=C(N)CC1=O → CS.NC1=CC(=O)C=C1: 46.5 ± 0.6, 22.8 ± 0.6
CC1(CS)NCCO1 → CC1=NCCO1.CS: 80.0 ± 0.6, 9.4 ± 0.6
C=CCCSC → C=CC=C.CS: 69.2 ± 0.6, 19.2 ± 0.4
CSCC(F)C(=N)C(C)=O → C=C(F)C(=N)C(C)=O.CS: 74.4 ± 0.7, 23.5 ± 0.7
CSCCC(C)(C)C → C=CC(C)(C)C.CS: 69.2 ± 2.1, 22.7 ± 0.6
C=C/C=C(\C)SC → C=C=CC=C.CS: 92.0 ± 0.5, 38.8 ± 0.5
C=C=C(C)C(C)(C)SC → C=C=C(C)C(=C)C.CS: 61.7 ± 2.1, 20.8 ± 0.6
CSCCC(C)C → C=CC(C)C.CS: 69.9 ± 0.5, 23.0 ± 0.5
CSCCCCO → C=CCCO.CS: 70.8 ± 0.6, 22.2 ± 0.5